Calculated start, saddle point and product (gas phase, electronic energies; from a machine-learned potential, ±0.8 kcal/mol)

C=CC(N/C=C\C(F)F)[N+](=O)[O-] → C=C/C=N/C=C\C(F)F.O=NO

20
reactant, positions in Å
C 2.35 0.34 1.01
C 1.11 -0.16 0.96
N 0.26 -0.26 -0.13
C -1.12 -0.42 0.10
C -1.87 -0.73 -1.16
C -2.83 -1.64 -1.22
C 3.12 0.97 -0.10
F 2.36 1.11 -1.23
F 3.52 2.22 0.25
N -1.75 0.87 0.68
O -2.60 0.72 1.55
O -1.37 1.93 0.22
H 2.88 0.28 1.94
H 0.70 -0.59 1.87
H 0.51 0.30 -0.93
H -1.31 -1.16 0.88
H -1.59 -0.14 -2.03
H -3.12 -2.21 -0.34
H -3.37 -1.83 -2.14
H 4.01 0.41 -0.39

20
transition state, 29.6 kcal/mol above the reactant
C 2.30 0.43 1.10
C 1.15 -0.26 1.05
N 0.26 -0.28 -0.04
C -0.85 -0.96 0.06
C -1.74 -1.14 -1.06
C -2.73 -2.05 -1.01
C 2.92 1.27 0.04
F 2.08 1.53 -0.98
F 3.29 2.46 0.58
N -1.82 1.28 0.17
O -2.85 1.88 0.40
O -0.90 1.84 -0.51
H 2.88 0.35 2.01
H 0.86 -0.87 1.89
H 0.10 0.65 -0.57
H -1.02 -1.56 0.95
H -1.57 -0.53 -1.94
H -2.89 -2.64 -0.12
H -3.39 -2.20 -1.84
H 3.82 0.81 -0.37

20
product, 0.8 kcal/mol relative to the reactant
C 1.56 0.82 1.84
C 0.83 -0.25 1.50
N 0.18 -0.39 0.27
C -0.43 -1.51 0.08
C -1.15 -1.80 -1.14
C -1.78 -2.97 -1.31
C 1.81 2.00 0.97
F 1.27 3.10 1.56
F 3.15 2.23 0.90
N -1.57 2.07 -1.30
O -1.95 2.88 -2.07
O -0.36 1.50 -1.72
H 2.03 0.86 2.81
H 0.73 -1.07 2.22
H -0.16 0.86 -1.00
H -0.43 -2.28 0.86
H -1.17 -1.04 -1.90
H -1.75 -3.73 -0.54
H -2.32 -3.20 -2.21
H 1.42 1.93 -0.04

Changing bonds at start, saddle and product (Å; atoms numbered as listed): N3–H15 1.01, 1.08, 1.82; C4–N10 1.55, 2.44, 4.01; O12–H15 2.74, 1.56, 0.99


O=NC1=CCONC1 → C1NOCC2ON=C12 (ring closure (ring of 4))

14
reactant, positions in Å
O -1.02 -1.28 2.60
N -1.02 -1.60 1.43
C -0.40 -0.63 0.55
C 0.39 0.35 0.98
C 1.08 1.23 -0.01
O 1.05 0.69 -1.33
N -0.26 0.30 -1.71
C -0.66 -0.85 -0.91
H 0.55 0.50 2.04
H 0.64 2.23 0.00
H 2.14 1.33 0.23
H -0.87 1.09 -1.49
H -1.73 -1.01 -1.08
H -0.14 -1.73 -1.27

14
transition state, 35.6 kcal/mol above the reactant
O -1.01 -0.31 2.39
N -1.24 -1.20 1.43
C -0.47 -0.79 0.46
C 0.48 0.11 1.03
C 0.95 1.24 0.16
O 0.97 0.80 -1.20
N -0.29 0.31 -1.66
C -0.57 -0.98 -1.02
H 1.07 -0.22 1.87
H 0.29 2.10 0.27
H 1.97 1.55 0.37
H -0.98 0.99 -1.37
H -1.56 -1.29 -1.31
H 0.16 -1.70 -1.40

14
product, 0.5 kcal/mol relative to the reactant
O -0.49 0.02 2.20
N -1.38 -0.73 1.33
C -0.46 -0.86 0.42
C 0.52 -0.04 1.15
C 0.70 1.23 0.33
O 0.94 0.85 -1.03
N -0.20 0.26 -1.65
C -0.50 -1.06 -1.04
H 1.45 -0.48 1.50
H -0.21 1.83 0.41
H 1.56 1.83 0.62
H -0.97 0.88 -1.45
H -1.47 -1.38 -1.40
H 0.26 -1.76 -1.37

Bond lengths, start to saddle to product (Å; atoms in order): O1–C4 2.71, 2.06, 1.46


C=CC(N/C=C\C(F)(F)F)NC(C)=O → C=C/C=[NH+]/C(C)=O.[NH-]/C=C\C(F)(F)F (dissociation)

25
reactant, positions in Å
C -0.57 1.46 2.20
C 0.23 1.17 1.16
N -0.04 1.24 -0.18
C 0.70 0.36 -1.08
C 2.18 0.59 -0.94
C 3.12 -0.34 -0.97
C -1.98 1.91 2.13
F -2.57 1.59 0.96
F -2.11 3.24 2.27
F -2.72 1.35 3.10
N 0.36 -1.04 -0.93
C -0.87 -1.47 -1.33
C -1.19 -2.91 -1.00
O -1.63 -0.74 -1.93
H -0.16 1.42 3.20
H 1.24 0.86 1.39
H -1.01 1.33 -0.44
H 0.39 0.65 -2.08
H 2.45 1.64 -0.83
H 2.90 -1.39 -1.11
H 4.17 -0.07 -0.89
H 0.86 -1.58 -0.24
H -0.66 -3.56 -1.70
H -2.25 -3.06 -1.11
H -0.88 -3.17 0.01

25
transition state, 62.1 kcal/mol above the reactant
C -0.45 1.80 2.77
C 0.11 0.99 1.78
N -0.46 0.10 1.00
C 1.03 0.28 -1.69
C 2.17 0.48 -0.91
C 2.81 -0.47 -0.15
C -1.87 1.79 3.24
F -2.73 1.28 2.36
F -2.28 3.03 3.52
F -1.99 1.08 4.37
N 0.46 -0.96 -1.88
C -0.69 -1.14 -2.61
C -1.14 -2.58 -2.71
O -1.26 -0.22 -3.16
H 0.18 2.47 3.34
H 1.19 1.11 1.64
H -1.47 0.09 1.17
H 0.56 1.07 -2.24
H 2.56 1.49 -0.92
H 2.45 -1.48 -0.06
H 3.69 -0.21 0.41
H 0.83 -1.74 -1.37
H -0.49 -3.12 -3.39
H -2.16 -2.60 -3.09
H -1.10 -3.07 -1.74

25
product, 56.3 kcal/mol relative to the reactant
C -0.96 0.90 2.64
C -0.29 0.41 1.51
N -0.44 -0.76 0.94
C 1.71 0.69 -1.97
C 2.74 0.77 -1.04
C 2.88 0.00 0.10
C -1.99 0.11 3.38
F -3.03 -0.21 2.59
F -2.48 0.81 4.41
F -1.50 -1.04 3.86
N 0.62 -0.14 -1.83
C -0.33 -0.27 -2.82
C -1.49 -1.16 -2.48
O -0.24 0.31 -3.89
H -0.74 1.88 3.03
H 0.44 1.07 1.05
H -1.14 -1.32 1.43
H 1.71 1.27 -2.88
H 3.51 1.50 -1.26
H 2.17 -0.77 0.35
H 3.72 0.14 0.75
H 0.45 -0.61 -0.95
H -1.69 -1.81 -3.32
H -2.37 -0.54 -2.33
H -1.32 -1.74 -1.58

Changing bonds at start, saddle and product (Å; atoms numbered as listed): N3–C4 1.45, 3.09, 3.91